Computed reactions and their energies (gas phase, electronic energies; reactants and products apart)

reaction, reaction energy (kJ/mol)
COC(S)OC(C)C >> CC(C)O.COC=S  19 ± 2
COC(S)OC(C)C >> CC(C)OC=S.CO  21 ± 2
COC(S)OC(C)C >> C=CC.COC(O)S  68 ± 2
COC(S)OC(C)C >> CC(C)OC=O.CS  -58 ± 2
COC(S)OC(C)C >> C.CC(C)=O.O=CS  -7 ± 2
C/C(F)=C(/N)Cl.CCC1C2=C1C2 >> CC[C@@H]1[C@H]2C[C@@]12[C@@](C)(F)C(=N)Cl  -351 ± 4
CC(C)(F)C1=C2CC21 >> C=C1C=C1C(C)(C)F  -84 ± 2
CC(C)(F)C1=C2CC21 >> CC(C)(F)C1=CC=C1  -41 ± 2
CC(C)(F)C1=C2CC21 >> C=C(C)C1=C2CC21.F  52 ± 2
CC(C)(F)C1=C2CC21 >> CC(C)=C1C2=CC21.F  84 ± 3
C=NC(=O)ON(CO)[SiH2]C >> C=NC(=O)O.C[SiH2]/N=C/O  -157 ± 3
C=NC(=O)ON(CO)[SiH2]C >> C=NC1(O)OCN([SiH2]C)O1  28 ± 3
C=NC(=O)ON(CO)[SiH2]C >> C/N=C1/ON(CO)[SiH](C)O1  -131 ± 3
C=NC(=O)ON(CO)[SiH2]C >> C=N.C[SiH2]N1COC(=O)O1  30 ± 3
C=NC(=O)ON(CO)[SiH2]C >> C[SiH]1CN=C(O)ON1CO  -50 ± 3
CO[C@@H](C)[C@@H](O)/C=C(/C)O >> COC(C)/C=C/C(C)=O.O  22 ± 2
CO[C@@H](C)[C@@H](O)/C=C(/C)O >> C=COC.CC(O)/C=C\O  115 ± 2
CO[C@@H](C)[C@@H](O)/C=C(/C)O >> C=C(C)O.COC(C)C=O  83 ± 2
CO[C@@H](C)[C@@H](O)/C=C(/C)O >> C/C=C(O)\C=C(\C)O.CO  46 ± 2
CO[C@@H](C)[C@@H](O)/C=C(/C)O >> C=C=C[C@H](O)[C@H](C)OC.O  146 ± 2
CC(Cl)S/C=C(\N)NS >> CC(/C=C(\N)NS)SCl  7 ± 3
CC(Cl)S/C=C(\N)NS >> CC(Cl)SC/C(N)=N/S  -36 ± 3
CC(Cl)S/C=C(\N)NS >> CC(Cl)S/C=C(\[NH3+])[N-]S  138 ± 3
CC(Cl)S/C=C(\N)NS >> C=CCl.NC(C=S)NS  155 ± 3
CC(Cl)S/C=C(\N)NS >> CCCl.N=C(C=S)NS  63 ± 3
O=C=C=NC1CNC1=O >> O=C=C/N=C\CN=C=O  -124 ± 3
O=C=C=NC1CNC1=O >> C=[NH+]/C([O-])=C/N=C=C=O  112 ± 9
O=C=C=NC1CNC1=O >> O=C=C1CNC(=O)C=N1  -184 ± 3
O=C=C=NC1CNC1=O >> C=CN=C=C=O.N=C=O  20 ± 3
O=C=C=NC1CNC1=O >> O=C=C=NC1CN=C1O  68 ± 3
CN(S)C#N.NC(=S)CF >> CN(S)C(=N)SC(=N)CF  -18 ± 3
CN(S)C#N.NC(=S)CF >> CN(S)C(=N)S/C(N)=C/F  -6 ± 3
CN(S)C#N.NC(=S)CF >> CN=C=NSC(N)(S)CF  -7 ± 3